Calculated reactions and barriers (electronic energies, gas phase; from a machine-learned potential, ±0.6 kcal/mol)

reactant: C=C[C@@H:1]1N(C)[C@:2]1(C)CF
product: C=C[CH-:1]/[N+](C)=[C:2](\C)CF
bonds: broken C1–C2
barrier: 43 kcal/mol
reaction energy: +15 kcal/mol

reactant: CN1[C@@H:2](C=[CH2:1])[C@@:3]1(C)[CH2:4]F
product: CN(/[CH:2]=C\[CH3:1])/[C:3](C)=[CH:4]/F
bonds: broken C2–C3, C4–H5; formed C1–H5
barrier: 43 kcal/mol
reaction energy: -5 kcal/mol

reactant: C[C@]1(CF)[C@@H:2](C=[CH2:1])[N:3]1[CH3:4]
product: CC(CF)(/[CH:2]=C/[CH3:1])[N:3]=[CH2:4]
bonds: broken C2–N3, C4–H5; formed C1–H5
barrier: 50 kcal/mol
reaction energy: -13 kcal/mol

reactant: C=C[C@@H]1[N:1](C)[C@:2]1(C)[CH2:3]F
product: C=CC([NH:1]C)/[C:2](C)=[CH:3]\F
bonds: broken N1–C2, C3–H4; formed N1–H4
barrier: 73 kcal/mol
reaction energy: -4 kcal/mol

reactant: CN1[C@@H]([CH:2]=[CH2:1])[C@@]1(C)[CH2:3]F
product: CN1[C@@H]2[C@@]1(C)[C@@H:3](F)[CH2:1][CH2:2]2
bonds: broken C3–H4; formed C1–C3, C2–H4
barrier: 111 kcal/mol
reaction energy: -16 kcal/mol